Isomers by computed energy, kcal/mol (electronic energies, gas phase; best shapes found; machine-learned potential, ±0.7 kcal/mol)

isomer,energy
CC(=O)[C@H]1NCC[C@]1(S)CO,0
CC(=O)CC(S)(C=O)CCN,2
CC(=O)CC1(S)CCNOC1,33
C[C@H]1C[C@]2(CCNOC2)SO1,45
C=C(O)CC1(S)CCNOC1,46
CONCCC(=S)CC(C)=O,50
C=CC(S)(CON)CC(C)=O,52

isomer,energy
CNCC1SC(=O)CC1=O,0
CNCC1SC=COC1=O,14
CNCC1SCC(=O)C1=O,16
CNC[C@H]1S[C@@H]2O[C@@H]2C1=O,34
CN/C=C/C(=O)[C@H]1O[C@H]1S,40

isomer,energy
CC1CSCN1,0
C=NC(C)CS,14
C=NC(S)CC,16

isomer,energy
COC1COC(C)(C)C1,0
CO[C@H]1COC[C@@H](C)C1,1
C=C(C)CC(CO)OC,11
CO[C@H](CO)[C@@H]1C[C@@H]1C,18